Reactions found by calculation (electronic energies, gas phase)

reactant: O=N[C@:1]12[S:2][C@H:3]1[C@@H:4]2Cl
product: O=N[C:1](=[S:2])/[CH:3]=[CH:4]/Cl
bonds: broken C1–C4, S2–C3
barrier: 22.1 ± 0.5 kcal/mol
reaction energy: -27.9 ± 0.5 kcal/mol

reactant: O=N[C@:1]12S[C@H:2]1[C@@H]2Cl
product: [O-]/N=[C:1]1/[S+]=[CH:2]C1Cl
bonds: broken C1–C2
barrier: 23.8 ± 2.1 kcal/mol
reaction energy: 6.2 ± 2.1 kcal/mol

reactant: O=N[C@:1]12[S:2][C@H:3]1[C@@H:4]2Cl
product: O=N/[C:1]([CH:3]=[S:2])=[CH:4]/Cl
bonds: broken C1–S2, C3–C4
barrier: 32.1 ± 2.1 kcal/mol
reaction energy: -26.8 ± 0.5 kcal/mol